[1,3] hydrogen shift, calculated barrier (gas phase, electronic energies; closed-shell steps only; machine-learned potential, ±0.6 kcal/mol)

(barrier; kcal/mol)
C/C=C(/C)C(=N)P | C/C=C(/C)C(N)=P | 71.8
C=COC(=O)CC/C(Cl)=N/C | C=COC(=O)C/C=C(/Cl)NC | 71.6
Nc1nc(=O)[nH]cc1Cl | Nc1nc(O)ncc1Cl | 36.5
C=CCc1c[nH]c(=O)nc1N | C=C/C=C1/CNC(=O)N=C1N | 83.9
Nc1nc(=O)[nH]cc1[SiH3] | N=c1[nH]c(=O)[nH]cc1[SiH3] | 42.6
C[SiH2]C1([SiH3])[BH2-][O+]=C(C)C1 | C=C1CC([SiH3])([SiH2]C)[BH2-][OH+]1 | 76.2